Computed reactant, transition state and product (electronic energies, gas phase; ±0.6 kcal/mol)

CC1=COCNS1 → C=N.CC(=S)C=O (retro-[4+2] cycloaddition)

Start (Å)
C 0.543 0.445 -2.158
C 0.224 0.193 -0.719
C 0.070 -1.040 -0.218
O -0.255 -1.365 1.069
C -0.782 -0.293 1.845
N 0.031 0.893 1.832
S 0.067 1.622 0.294
H -0.229 1.053 -2.631
H 1.490 0.977 -2.260
H 0.610 -0.495 -2.701
H 0.225 -1.918 -0.828
H -0.845 -0.685 2.856
H -1.770 -0.026 1.472
H 0.973 0.679 2.133

Saddle point (Å), 32.1 kcal/mol above the start
C 0.868 0.369 -1.968
C -0.219 0.242 -0.931
C -0.626 -1.061 -0.504
O -1.298 -1.299 0.511
C -0.522 0.010 2.300
N 0.141 0.930 1.689
S -0.738 1.536 -0.025
H 0.646 1.159 -2.681
H 1.837 0.592 -1.519
H 0.967 -0.568 -2.520
H -0.221 -1.905 -1.086
H -0.028 -0.841 2.751
H -1.584 0.141 2.431
H 1.126 0.734 1.538

Product (Å), +17.1 kcal/mol from the start
C 0.518 0.748 -1.851
C -0.681 0.399 -1.032
C -0.736 -1.051 -0.601
O -1.636 -1.532 0.040
C 0.049 -0.152 2.349
N 0.954 -0.231 1.460
S -1.851 1.435 -0.615
H 0.490 1.785 -2.165
H 1.415 0.564 -1.255
H 0.575 0.100 -2.728
H 0.116 -1.661 -0.940
H 0.253 0.014 3.405
H -0.991 -0.260 2.047
H 1.878 -0.120 1.871

Bond lengths, start to saddle to product (Å; atoms in order): O4–C5 1.42, 2.35, 3.17; N6–S7 1.70, 2.02, 3.87


C=NN(C)C(Br)CC[SiH3] → Br.C=NN(C)/C=C/C[SiH3] (loss of hydrogen bromide)

Start (Å)
C 1.233 3.227 -0.138
N 1.264 2.446 -1.150
N 0.779 1.162 -1.056
C 0.326 0.672 -2.346
C 0.118 0.721 0.093
Br -1.703 1.644 0.323
C -0.133 -0.776 0.136
C -0.534 -1.269 1.524
Si -0.935 -3.097 1.544
H 1.677 4.199 -0.285
H 0.800 2.995 0.828
H 0.424 -0.409 -2.393
H -0.715 0.951 -2.531
H 0.959 1.126 -3.100
H 0.641 1.055 0.982
H 0.797 -1.262 -0.176
H -0.898 -1.036 -0.596
H -1.411 -0.719 1.872
H 0.269 -1.071 2.238
H -1.313 -3.534 2.902
H 0.240 -3.878 1.101
H -2.051 -3.372 0.617

Saddle point (Å), 26.3 kcal/mol above the start
C 0.426 3.274 -0.206
N 1.318 2.592 -0.814
N 1.082 1.210 -0.827
C 1.280 0.590 -2.123
C 0.648 0.557 0.240
Br -2.606 0.804 -0.407
C 0.039 -0.693 0.236
C -0.133 -1.460 1.530
Si -1.342 -2.892 1.377
H 0.600 4.338 -0.143
H -0.486 2.840 0.202
H 1.667 -0.416 -1.988
H 0.337 0.553 -2.669
H 1.996 1.198 -2.666
H 0.651 1.137 1.155
H 0.117 -1.278 -0.675
H -1.172 -0.062 -0.019
H -0.485 -0.786 2.317
H 0.820 -1.873 1.871
H -1.302 -3.690 2.620
H -0.908 -3.747 0.251
H -2.715 -2.421 1.129

Product (Å), +17.6 kcal/mol from the start
C 0.059 3.175 0.082
N 0.764 2.600 -0.821
N 0.991 1.258 -0.764
C 1.394 0.664 -2.016
C 0.647 0.466 0.311
Br -2.564 0.541 -1.551
C 0.483 -0.869 0.272
C 0.225 -1.699 1.494
Si -1.429 -2.586 1.415
H -0.040 4.246 -0.007
H -0.449 2.667 0.894
H 2.158 -0.091 -1.833
H 0.551 0.197 -2.532
H 1.795 1.458 -2.636
H 0.575 0.991 1.255
H 0.550 -1.390 -0.676
H -1.522 0.142 -0.661
H 0.250 -1.075 2.391
H 1.008 -2.454 1.615
H -1.598 -3.469 2.587
H -1.489 -3.401 0.185
H -2.525 -1.599 1.384

Bond lengths, start to saddle to product (Å; atoms in order): C5–Br6 2.05, 3.33, 3.71; C7–H17 1.09, 1.39, 2.43; Br6–H17 2.95, 1.72, 1.43